[1,5] hydrogen shift, calculated barrier and reaction energy (gas phase, no zero-point energy; closed-shell steps only)

barrier, reaction energy in kJ/mol
CC=C=CP(C)NO>>C/C=C\C=P(/C)=[NH+]/[O-]  119 ± 2  72 ± 9
CC=C=C/N=C(\C)N>>C=C(N)/N=C\C=C/C  129 ± 2  -25 ± 2
C/C(=C/S)C(=O)SN>>C/C(C=S)=C(\[O-])[SH+]N  131 ± 2  109 ± 2
C=CC1=C(N)C=CCC1C>>C=C[C@H]1C(N)=CC=C[C@H]1C  197 ± 3  16 ± 3
CC(=C=O)/C=C(/S)Cl>>C/C(C=O)=C/C(=S)Cl  237 ± 3  -19 ± 2
CC(=O)Cc1cccs1>>CC(=O)/C=C1\C=CCS1  396 ± 3  43 ± 3